Isomers, calculated energies in kJ/mol (electronic energies, gas phase; best shapes found; machine-learned potential)

| isomer | energy |
|---|---|
| N#CCCN | 0 |
| C1=NCCN1 | 17 ± 2 |
| [C-]#[N+]CCN | 95 ± 1 |
| NCC1C=N1 | 186 ± 1 |

| isomer | energy |
|---|---|
| C=C1CC[C@H]2SC(=O)C(=O)[C@H]12 | 0 |
| C=C(CC)C1=CSC(=O)C1=O | 11 ± 3 |
| CC1(C2=CSC(=O)C2=O)CC1 | 42 ± 3 |
| C=C(CC)/C(C=S)=C1\OC1=O | 220 ± 3 |